Isomers by computed energy, kcal/mol (electronic energies, gas phase; best shapes found; machine-learned potential, ±0.6 kcal/mol)

CC#CC1=NC=NCC1 < CC#CC1=NCN=CC1 < CC#CC1CC=NC=N1
0.0, 2.1, 5.6

---

O=CNC1(F)CCCO1 < C=CCC(O)(F)NC=O < O/C=N/C1(F)CCCO1 < CCCO/C(F)=N/C=O < O=C/N=C(/F)CCCO
0.0, 7.8, 9.8, 19.4, 21.3

---

CS[C@@H]1BN(C)[C@H](N)O1 < CSC1[BH2-][N+](C)=C(N)O1 < CSC(O)BN(C)C=N
0.0, 6.9, 10.8

---

C=PC1CCC(=C=CF)S1 < CP1[C@@H]2CC[C@@]1(C#CF)S2 < CP12=C(C#CF)CCC1S2
0.0, 10.7, 27.8

---

O=C=CC(F)CO < O=C1C[C@@H](F)[C@H]1O < O/C=C(O)/C=C\F < OC1=C[C@@H](F)[C@H]1O < O[C][C@@H]1[C@H](O)[C@@H]1F
0.0, 1.5, 2.8, 10.0, 62.5

---

C=C1CC/C1=P/Cl < C=C1C[C@@H]2[C@H]1P2Cl < C=C1CC=C1PCl < C=C=C(C=C)PCl < C[C@@]12C[C@H]1/C2=P\Cl < CC1=CC=C1PCl < Cl[PH]#C[C@]12C[C@@H]1C2
0.0, 3.2, 9.1, 11.2, 20.7, 37.2, 74.6